Calculated reactions, lowest barriers found (electronic energies, gas phase; reactants and products apart; closed-shell steps only; machine-learned potential)

Reactant: C=P.OCCC1=CCC1
Product: CPC1CC=C1CCO
Reaction energy: -30.5 ± 0.6 kcal/mol
Barrier: 17.8 ± 0.6 kcal/mol

Reactant: C=P.OCCC1=CCC1
Product: OCCC1=CCC1CP
Reaction energy: -25.7 ± 0.6 kcal/mol
Barrier: 18.0 ± 0.6 kcal/mol

Reactant: C=P.OCCC1=CCC1
Product: CPOCCC1=CCC1
Reaction energy: -35.2 ± 0.6 kcal/mol
Barrier: 26.4 ± 0.6 kcal/mol

Reactant: C=P.OCCC1=CCC1
Product: C=PC1(CCO)CCC1
Reaction energy: -26.9 ± 0.6 kcal/mol
Barrier: 28.3 ± 0.6 kcal/mol

Reactant: C=P.OCCC1=CCC1
Product: PCOCCC1=CCC1
Reaction energy: -12.9 ± 0.6 kcal/mol
Barrier: 36.1 ± 0.6 kcal/mol


Reactant: C[C@@H]1C[C@@H](F)[C@H]1N
Product: C[C@@H]1C=C[C@H]1N.F
Reaction energy: 19.9 ± 0.5 kcal/mol
Barrier: 63.6 ± 0.5 kcal/mol

Reactant: C[C@@H]1C[C@@H](F)[C@H]1N
Product: CCCC(F)C=N
Reaction energy: -4.7 ± 0.5 kcal/mol
Barrier: 92.6 ± 0.5 kcal/mol


Reactant: CSc1cccnc1P(C)(C)=O
Product: COP(C)(C)=C1N=CC=CC1=S
Reaction energy: 24.9 ± 0.8 kcal/mol
Barrier: 70.8 ± 0.8 kcal/mol

Reactant: CSc1cccnc1P(C)(C)=O
Product: C=S.CP(C)(=O)c1ccccn1
Reaction energy: 24.8 ± 0.8 kcal/mol
Barrier: 88.3 ± 2.2 kcal/mol


Reactant: C=Cc1cccnc1P(=O)(O)O
Product: OP1(O)=c2ncccc2=CCO1
Reaction energy: 44.7 ± 0.8 kcal/mol
Barrier: 45.4 ± 0.8 kcal/mol

Reactant: C=Cc1cccnc1P(=O)(O)O
Product: OP1(O)=C2N=CC=C[C@@]23C[C@H]3O1
Reaction energy: 74.3 ± 0.8 kcal/mol
Barrier: 86.1 ± 0.9 kcal/mol


Reactant: O=[N+]([O-])Oc1ncccc1C(F)(F)F
Product: O=c1c(C(F)(F)F)cccn1[N+](=O)[O-]
Reaction energy: -3.9 ± 1.0 kcal/mol
Barrier: 19.3 ± 1.0 kcal/mol

Reactant: O=[N+]([O-])Oc1ncccc1C(F)(F)F
Product: O=NOC1(C(F)(F)F)C=CC=NC1=O
Reaction energy: -3.2 ± 1.0 kcal/mol
Barrier: 39.5 ± 2.3 kcal/mol

Reactant: O=[N+]([O-])Oc1ncccc1C(F)(F)F
Product: O=NOn1cccc(C(F)(F)F)c1=O
Reaction energy: 1.0 ± 1.0 kcal/mol
Barrier: 50.4 ± 2.2 kcal/mol


Reactant: C#N.ClC1=CCC1
Product: N=CC1CC=C1Cl
Reaction energy: -9.1 ± 0.5 kcal/mol
Barrier: 36.2 ± 0.5 kcal/mol

Reactant: C#N.ClC1=CCC1
Product: N=CC1(Cl)C=CC1
Reaction energy: -8.5 ± 0.5 kcal/mol
Barrier: 39.5 ± 0.5 kcal/mol

Reactant: C#N.ClC1=CCC1
Product: C=NC1CC=C1Cl
Reaction energy: -2.3 ± 0.5 kcal/mol
Barrier: 45.7 ± 0.5 kcal/mol

Reactant: C#N.ClC1=CCC1
Product: C=NC1(Cl)C=CC1
Reaction energy: -3.2 ± 0.5 kcal/mol
Barrier: 48.5 ± 0.5 kcal/mol

Reactant: C#N.ClC1=CCC1
Product: Cl[C@@]12C=N[C@@H]1CC2
Reaction energy: -1.6 ± 0.5 kcal/mol
Barrier: 69.1 ± 2.1 kcal/mol


Reactant: N=CC1=NCCC(=N)C1
Product: N=CC1=NCCC(N)=C1
Reaction energy: -3.5 ± 0.6 kcal/mol
Barrier: 63.2 ± 0.6 kcal/mol

Reactant: N=CC1=NCCC(=N)C1
Product: N=C=C1CC(=N)CCN1
Reaction energy: 19.9 ± 0.6 kcal/mol
Barrier: 72.0 ± 0.6 kcal/mol

Reactant: N=CC1=NCCC(=N)C1
Product: N=C[C@@]12C[C@]1(N)CC=N2
Reaction energy: 15.2 ± 0.6 kcal/mol
Barrier: 81.4 ± 0.6 kcal/mol

Reactant: N=CC1=NCCC(=N)C1
Product: CC/N=C(/C=N)CC#N
Reaction energy: 5.5 ± 0.6 kcal/mol
Barrier: 103.9 ± 0.7 kcal/mol


Reactant: CN(S)C1=C2CC2O1
Product: CN(S)C(=O)C1=CC1
Reaction energy: -49.7 ± 0.6 kcal/mol
Barrier: 11.0 ± 0.6 kcal/mol

Reactant: CN(S)C1=C2CC2O1
Product: CN(S)C#CCC=O
Reaction energy: -47.2 ± 0.6 kcal/mol
Barrier: 15.7 ± 0.6 kcal/mol


Reactant: ClCC1=CCC1.Oc1ccccc1
Product: O=C1C=CC=CC1C1(CCl)CCC1
Reaction energy: -9.2 ± 0.9 kcal/mol
Barrier: 32.5 ± 0.9 kcal/mol

Reactant: ClCC1=CCC1.Oc1ccccc1
Product: O=C1C=CC=C[C@@H]1[C@H]1CC[C@@H]1CCl
Reaction energy: -11.5 ± 0.9 kcal/mol
Barrier: 32.9 ± 0.9 kcal/mol

Reactant: ClCC1=CCC1.Oc1ccccc1
Product: OC1(C2CC=C2CCl)C=CCC=C1
Reaction energy: 9.6 ± 0.9 kcal/mol
Barrier: 75.2 ± 0.9 kcal/mol


Reactant: CS(=O)C1=CCC1.NN
Product: CSO.NNC1=CCC1
Reaction energy: -9.6 ± 0.6 kcal/mol
Barrier: 38.2 ± 0.7 kcal/mol


Reactant: C=C/C=C/OC.FC(F)(F)C1=CCC1
Product: CO[C@@H]1C=CC[C@@]2(C(F)(F)F)CC[C@@H]12
Reaction energy: -44.6 ± 1.0 kcal/mol
Barrier: 20.7 ± 1.0 kcal/mol

Reactant: C=C/C=C/OC.FC(F)(F)C1=CCC1
Product: CO[C@@H]1C=CC[C@]2(C(F)(F)F)CC[C@H]12
Reaction energy: -47.0 ± 1.0 kcal/mol
Barrier: 20.9 ± 1.0 kcal/mol

Reactant: C=C/C=C/OC.FC(F)(F)C1=CCC1
Product: CO[C@@H]1C=CC[C@@H]2CC[C@@]21C(F)(F)F
Reaction energy: -44.9 ± 1.0 kcal/mol
Barrier: 22.1 ± 1.0 kcal/mol


Reactant: C1=C(C2CC2)CC1.P
Product: PC1(C2CC2)CCC1
Reaction energy: -25.5 ± 0.6 kcal/mol
Barrier: 43.1 ± 0.6 kcal/mol